Easiest reactions found, calculated (gas phase, electronic energies; reactants and products apart; closed-shell steps only)

**C/N=c1\cc[nH][nH]1**

| product | barrier (kcal/mol) | reaction energy (kcal/mol) |
|---|---|---|
| CNc1cc[nH]n1 | 43.0 ± 0.5 | -22.5 ± 0.5 |
| C[N-]C1=CCN=[NH+]1 | 51.0 ± 0.5 | 37.6 ± 2.1 |
| C/N=C1\CC=[NH+][N-]1 | 63.5 ± 0.5 | 15.1 ± 0.5 |
| CNc1ccn[nH]1 | 95.8 ± 0.5 | -20.3 ± 0.5 |

---

**CC(C#N)(C=O)[Si](C)(C)C**

| product | barrier (kcal/mol) | reaction energy (kcal/mol) |
|---|---|---|
| C/C(C#N)=C\O[Si](C)(C)C | 34.1 ± 0.7 | -19.1 ± 0.7 |
| CC(=C=O)C#N.C[SiH](C)C | 48.6 ± 0.7 | 34.9 ± 0.7 |
| C/C(C#N)=C\O.C=[Si](C)C | 55.9 ± 0.7 | 60.4 ± 0.7 |
| C=C(C#N)C=O.C[SiH](C)C | 70.3 ± 0.7 | 36.4 ± 0.7 |
| CC(C#N)[Si](C)(C)C.[C-]#[O+] | 75.0 ± 0.7 | 0.7 ± 0.7 |

---

**CC1(CN)CCC=N1**

| product | barrier (kcal/mol) | reaction energy (kcal/mol) |
|---|---|---|
| C=N.CC1=NCCC1 | 56.2 ± 0.6 | 22.9 ± 0.6 |
| C[C@]12CC[C@H](NC1)N2 | 60.0 ± 0.6 | 0.8 ± 0.6 |
| CC1=NC=CC1.CN | 75.5 ± 2.1 | 22.5 ± 0.6 |
| C.NCC1=NC=CC1 | 77.6 ± 0.6 | 18.7 ± 0.6 |
| CCC1(C)CNC=N1 | 82.2 ± 0.6 | -2.8 ± 0.6 |

---

**C=CN(CNN)CPCC**

| product | barrier (kcal/mol) | reaction energy (kcal/mol) |
|---|---|---|
| C/C=N/CPCC.C=NN | 42.8 ± 0.7 | 5.8 ± 0.7 |
| C=CNCPCC.C=NN | 63.6 ± 0.7 | 11.3 ± 0.7 |
| C=CN(C=N)CPCC.N | 71.3 ± 0.7 | -21.2 ± 0.7 |
| C=C[NH+]([CH2-])CPCC.N=N | 81.7 ± 0.7 | 82.5 ± 0.7 |

---

**N[SiH2]NC1=NC1O**

| product | barrier (kcal/mol) | reaction energy (kcal/mol) |
|---|---|---|
| N=C(C=O)N[SiH2]N | 31.8 ± 2.1 | -30.1 ± 0.5 |
| N[SiH2]N[C]/N=C\O | 37.1 ± 0.6 | 4.4 ± 0.5 |
| N#CN[SiH2]N.[CH]O | 47.0 ± 0.5 | 52.0 ± 0.5 |
| N[SiH2]/N=C1C=N/1.O | 66.7 ± 0.5 | 30.8 ± 0.5 |

---

**CC1=C(C)[C@H]2O[C@H]2O1**

| product | barrier (kcal/mol) | reaction energy (kcal/mol) |
|---|---|---|
| CC(=O)/C(C)=C\C=O | 16.6 ± 0.4 | -16.8 ± 0.3 |

---

**CNC1=C(C)OO1**

| product | barrier (kcal/mol) | reaction energy (kcal/mol) |
|---|---|---|
| CNC(=O)C(C)=O | 10.2 ± 2.1 | -107.0 ± 0.5 |

---

**Cn1ccc(=O)o1.N[SiH2]NC=O**

| product | barrier (kcal/mol) | reaction energy (kcal/mol) |
|---|---|---|
| CN1C[C@H]([Si@H](N)NC=O)C(=O)O1 | 37.9 ± 0.8 | -25.9 ± 0.8 |
| CN1OC(=O)CC1O/C=N\[SiH2]N | 46.2 ± 0.9 | 9.9 ± 0.8 |
| CN1C=CC(O)(N[SiH2]NC=O)O1 | 47.0 ± 0.8 | 6.6 ± 0.8 |
| CN1C=CC(O)(N(C=O)[SiH2]N)O1 | 47.1 ± 0.8 | 6.4 ± 0.8 |

---

**ClC1=C[C@@H]2C[C@@H](C2)O1**

| product | barrier (kcal/mol) | reaction energy (kcal/mol) |
|---|---|---|
| C=CC/C=C\C(=O)Cl | 44.5 ± 2.1 | -14.0 ± 0.6 |

---

**C=CC#CC(C)C(C)C**

| product | barrier (kcal/mol) | reaction energy (kcal/mol) |
|---|---|---|
| CC=C=C=C(C)C(C)C | 70.9 ± 0.4 | 5.9 ± 0.4 |

---

**NC=C=CS**

| product | barrier (kcal/mol) | reaction energy (kcal/mol) |
|---|---|---|
| [NH3+]C=C=C[S-] | 34.6 ± 0.4 | 31.7 ± 0.4 |
| N/C=C\C=S | 40.0 ± 0.3 | -29.6 ± 0.3 |
| C#CC=N.S | 45.7 ± 0.3 | 19.8 ± 0.4 |
| N=C/C=C\S | 49.7 ± 0.3 | -17.9 ± 0.3 |
| SC1[C-]=C[NH2+]1 | 61.2 ± 0.4 | 58.9 ± 0.4 |

---

**CCC#CCCN(O)P**

| product | barrier (kcal/mol) | reaction energy (kcal/mol) |
|---|---|---|
| CCC#CCCN=P.O | 49.9 ± 0.6 | -22.3 ± 0.6 |
| C=CC#CCC.ONP | 68.3 ± 0.6 | 18.9 ± 0.6 |